Isomers, calculated energies in kcal/mol (gas phase, electronic energies; best shapes found; ±0.8 kcal/mol)

C[C@@H](O)C#C[C@@]1(C)S[C@@H]1CS  0.0
C[C@@H](O)/C=C1/[C@@H](C=S)[C@]1(C)S  3.2
C[C@@H](O)C#C[C@@](C)(S)CC=S  4.2
C[C@@H](O)C#C[C@@](C)(S)/C=C/S  5.0